Retro-[2+2] cycloaddition, calculated (gas phase, no zero-point energy; products apart; closed-shell steps only; machine-learned potential)

barrier, reaction energy in kcal/mol
C[C@@H]1CC(=O)[Si@H]1Br → C=CC.O=C=[SiH]Br: 39.4 ± 0.5, +35.5 ± 0.5
O=N[C@@](O)(ON=S)[C@H]1ONS1 → N=S.O=CC(O)(N=O)ON=S: 25.1 ± 2.2, -16.0 ± 2.1
CO[C@@H]1CO[C@H]1S → C=O.CO/C=C/S: 59.2 ± 2.1, +11.6 ± 0.5
C/N=C1\CC(O)P1 → C=CO.CN=C=P: 46.8 ± 0.6, +19.4 ± 0.5
CCN([SiH2]O)[C@@H]1CS[C@@H]1C → C=CN(CC)[SiH2]O.CC=S: 63.8 ± 2.1, +23.2 ± 0.7
COC1(C)CNC1=S → C=C(C)OC.N=C=S: 56.3 ± 0.6, +4.7 ± 0.6
C=C1C(=O)OC1CC → C=C=CCC.O=C=O: 46.8 ± 0.4, -1.3 ± 0.3
CP(C)[C@@H]1CO[C@H]1Br → C=CP(C)C.O=CBr: 56.5 ± 0.6, +3.8 ± 0.6
C/C(CO)=C1/CCO1 → C=C=C(C)CO.C=O: 77.5 ± 0.4, +26.8 ± 0.3
C[C@@H]1OO[C@@]1(C)[C@H](C)SF → CC(=O)C(C)SF.CC=O: 31.6 ± 2.1, -58.1 ± 0.7
C=C[C@@H]1N(C)O[C@]1(C)O → C=C/C=N/C.CC(=O)O: 46.3 ± 2.1, -45.8 ± 0.6
O=C(F)OC1COC1 → C=COC(=O)F.C=O: 73.0 ± 0.7, +9.9 ± 0.6